Calculated reaction path (gas phase, electronic energies; machine-learned potential, ±0.6 kcal/mol)

C[BH2-][NH+]1CC1S(C)(=O)=O → C=S(=O)(O)C1C[NH+]1[BH2-]C ([1,3] hydrogen shift)

Start (Å)
C 0.35 -1.48 -0.69
N 0.56 -0.22 0.02
C -0.80 -0.60 -0.38
S -1.49 0.33 -1.71
C -2.23 1.70 -0.88
O -0.37 0.80 -2.47
O -2.52 -0.46 -2.32
H 0.49 -2.35 -0.07
H 0.70 -1.51 -1.71
H 0.94 0.50 -0.60
H -1.46 -0.84 0.44
H -1.47 2.21 -0.29
H -3.04 1.34 -0.26
H -2.60 2.35 -1.67
C 2.53 -0.32 1.72
B 0.94 -0.17 1.60
H 2.83 -0.30 2.77
H 3.08 0.49 1.22
H 2.90 -1.26 1.31
H 0.49 0.90 1.96
H 0.30 -1.10 2.05

Saddle point (Å), 65.2 kcal/mol above the start
C 0.27 -1.39 -0.71
N 0.62 -0.21 0.10
C -0.76 -0.40 -0.32
S -1.34 0.73 -1.54
C -2.26 2.05 -1.05
O -0.22 1.02 -2.39
O -2.52 -0.01 -2.14
H 0.31 -2.31 -0.16
H 0.62 -1.38 -1.73
H 1.10 0.50 -0.44
H -1.46 -0.62 0.48
H -1.73 2.99 -1.04
H -2.81 1.82 -0.14
H -3.02 1.08 -2.03
C 2.56 -0.68 1.78
B 0.99 -0.36 1.68
H 2.85 -0.80 2.82
H 3.18 0.12 1.37
H 2.84 -1.61 1.27
H 0.65 0.70 2.16
H 0.26 -1.27 2.03

Product (Å), 47.5 kcal/mol from the start
C 0.19 -1.34 -0.69
N 0.59 -0.19 0.13
C -0.81 -0.34 -0.25
S -1.38 0.89 -1.41
C -2.12 2.21 -0.89
O -0.27 1.09 -2.29
O -2.52 -0.08 -1.96
H 0.24 -2.28 -0.16
H 0.50 -1.31 -1.73
H 1.07 0.52 -0.41
H -1.47 -0.55 0.58
H -1.50 3.08 -0.82
H -3.01 2.08 -0.30
H -3.14 0.49 -2.44
C 2.61 -0.74 1.67
B 1.04 -0.40 1.68
H 2.96 -0.90 2.69
H 3.22 0.07 1.26
H 2.85 -1.65 1.11
H 0.75 0.65 2.21
H 0.32 -1.31 2.04

Bond lengths, start to saddle to product (Å; atoms in order): C5–H14 1.09, 1.57, 2.53; O7–H14 2.89, 1.21, 0.97